Loss of hydrogen, calculated barrier and reaction energy (gas phase, electronic energies; products apart; closed-shell steps only; machine-learned potential)

barrier, reaction energy in kcal/mol
- CC[BH-]1O[OH+]1 → CCB1OO1.[H][H]: 30.0 ± 0.3, -7.2 ± 0.3
- C[BH2-][SH+]CCC#N → CBSCCC#N.[H][H]: 21.9 ± 0.5, -6.7 ± 0.5
- OC#CC1=NCOC1 → OC#Cc1cocn1.[H][H]: 55.4 ± 0.6, +15.0 ± 0.6
- CC1(O)N/C1=C\N → CC1(O)N=C1C=N.[H][H]: 71.5 ± 0.5, +29.9 ± 0.5
- C[SiH2]C(C)NCN → C[C@@H]1NCN[Si@@H]1C.[H][H]: 50.1 ± 0.5, -1.3 ± 0.5
- CC1(CCl)CCNC1 → CC1(CCl)CC=NC1.[H][H]: 103.7 ± 0.6, +25.2 ± 0.6
- [BH3-]O/C(C)=[O+]\CCCO → BOC(=C)OCCCO.[H][H]: 38.7 ± 0.7, +18.3 ± 0.6
- CCC(S)CO → CCC(S)C=O.[H][H]: 92.1 ± 0.4, +25.5 ± 0.4
- CC(Br)C#CN → CC(Br)=C=C=N.[H][H]: 87.0 ± 0.4, +34.3 ± 0.4
- C/C(O)=C(\O)CO → C/C(O)=C(\O)C=O.[H][H]: 84.8 ± 0.3, +16.6 ± 0.3